Calculated start, saddle point and product (gas phase, no zero-point energy; machine-learned potential, ±6 kJ/mol)

C=C1C[C@H]([SiH3])C[C@@H]1C → C[C@H]1C[C@@]2([SiH3])C[C@@]12C

Reactant (Å):
C 0.58 -2.52 -0.33
C 0.22 -1.24 -0.30
C 0.97 -0.11 -0.98
C 0.06 1.12 -0.82
Si 0.96 2.76 -0.87
C -0.67 0.83 0.50
C -0.98 -0.66 0.43
C -1.29 -1.31 1.76
H 1.45 -2.84 -0.88
H 0.02 -3.28 0.20
H 1.22 -0.33 -2.02
H 1.92 0.06 -0.45
H -0.69 1.11 -1.63
H 1.95 2.79 0.23
H 0.03 3.89 -0.71
H 1.69 2.92 -2.15
H 0.00 1.02 1.34
H -1.56 1.44 0.64
H -1.85 -0.78 -0.23
H -1.53 -2.37 1.65
H -0.43 -1.24 2.43
H -2.14 -0.83 2.24

Transition state (Å), 347 kJ/mol above it:
C -0.39 -1.57 -1.47
C 0.19 -1.40 -0.18
C 1.22 -0.32 -0.37
C 0.24 0.85 -0.60
Si 0.72 2.56 -1.13
C -0.82 0.64 0.48
C -0.78 -0.89 0.85
C -0.35 -1.11 2.29
H 0.28 -1.83 -2.29
H -1.37 -2.03 -1.55
H 1.88 -0.50 -1.22
H 1.83 -0.11 0.52
H -0.49 -0.32 -1.63
H 1.42 3.32 -0.08
H -0.51 3.30 -1.50
H 1.62 2.48 -2.30
H -0.50 1.17 1.39
H -1.79 1.04 0.20
H -1.76 -1.35 0.69
H -0.30 -2.17 2.53
H 0.64 -0.67 2.46
H -1.05 -0.63 2.98

Product (Å), at 91 kJ/mol:
C -0.14 -1.34 -1.56
C 0.08 -0.54 -0.31
C 1.43 -0.09 0.13
C 0.39 0.97 -0.17
Si 0.59 2.24 -1.49
C -0.54 1.03 1.06
C -0.91 -0.46 0.84
C -0.77 -1.44 1.99
H 0.58 -1.06 -2.33
H -0.01 -2.41 -1.36
H 2.21 -0.20 -0.61
H 1.76 -0.22 1.15
H -1.14 -1.19 -1.95
H 1.34 3.42 -1.02
H -0.74 2.70 -1.96
H 1.32 1.64 -2.62
H -0.02 1.26 2.00
H -1.38 1.71 0.95
H -1.93 -0.51 0.44
H -0.95 -2.46 1.66
H 0.24 -1.40 2.42
H -1.48 -1.21 2.79

Bond lengths, start to saddle to product (Å; atoms in order): C4–H13 1.10, 1.72, 3.19; C1–H13 4.06, 1.26, 1.09; C2–C4 2.42, 2.29, 1.55